Calculated reaction path (gas phase, no zero-point energy; machine-learned potential, ±0.6 kcal/mol)

C=C/C=C(\N)P(N)O → C/C=C\C(=N)P(N)O ([1,5] hydrogen shift)

Reactant (Å):
C 0.907 2.681 0.081
C 1.469 1.655 0.740
C 1.149 0.241 0.596
C -0.043 -0.285 0.243
N -1.189 0.432 -0.086
P -0.167 -2.091 0.064
N -0.323 -2.111 -1.603
O -1.728 -2.186 0.645
H 0.173 2.533 -0.698
H 1.224 3.695 0.271
H 2.259 1.884 1.448
H 1.935 -0.465 0.833
H -1.185 1.387 0.247
H -2.032 -0.057 0.182
H -0.315 -3.005 -2.063
H -0.910 -1.429 -2.060
H -1.857 -3.007 1.121

Transition state (Å), 28.6 kcal/mol above it:
C 0.343 2.581 0.479
C 1.381 1.617 0.382
C 1.170 0.312 -0.031
C -0.138 -0.217 0.028
N -1.184 0.579 0.154
P -0.277 -2.041 0.229
N 0.134 -2.408 -1.346
O -1.933 -2.054 0.323
H -0.193 2.810 -0.439
H 0.556 3.461 1.071
H 2.355 1.846 0.803
H 1.997 -0.382 -0.082
H -0.703 1.700 0.657
H -1.999 0.082 0.505
H 0.321 -3.371 -1.567
H -0.246 -1.884 -2.119
H -2.214 -2.760 0.909

Product (Å), at 0.7 kcal/mol:
C 0.381 2.739 0.551
C 1.305 1.605 0.252
C 0.991 0.312 0.075
C -0.348 -0.291 0.154
N -1.424 0.402 0.142
P -0.348 -2.139 0.319
N 0.279 -2.447 -1.202
O -1.988 -2.317 0.185
H 0.032 3.191 -0.380
H 0.900 3.510 1.118
H 2.357 1.855 0.163
H 1.799 -0.381 -0.123
H -0.503 2.407 1.084
H -2.227 -0.222 0.226
H 0.556 -3.394 -1.397
H -0.101 -1.977 -2.010
H -2.297 -2.982 0.804

Changing bonds at start, saddle and product (Å; atoms numbered as listed): N5–H13 1.01, 1.32, 2.40; C1–H13 2.47, 1.38, 1.09


C=C=N/C(SF)=C(\N)OC → C=C=NC(=S)C(N)=O.CF (loss of fluoromethane)

Reactant (Å):
C 2.360 -2.780 0.537
C 1.798 -1.597 0.540
N 1.319 -0.472 0.612
C 0.258 -0.006 -0.223
S -0.270 -0.835 -1.588
F -1.418 -1.892 -1.002
C -0.162 1.277 0.109
N 0.554 2.034 0.956
O -1.221 1.934 -0.341
C -2.385 1.242 -0.820
H 3.212 -2.975 -0.095
H 1.957 -3.572 1.149
H 0.134 2.864 1.328
H 1.345 1.607 1.402
H -3.216 1.896 -0.571
H -2.320 1.097 -1.892
H -2.492 0.280 -0.325

Transition state (Å), 52.7 kcal/mol above it:
C 1.780 -2.833 0.959
C 1.606 -1.564 0.721
N 1.484 -0.351 0.546
C 0.577 0.169 -0.413
S 0.293 -0.428 -1.880
F -2.628 -1.125 -1.808
C -0.009 1.467 0.091
N 0.838 2.266 0.724
O -1.201 1.828 -0.056
C -2.221 0.672 -0.753
H 2.446 -3.403 0.330
H 1.240 -3.317 1.757
H 0.510 3.142 1.091
H 1.762 1.931 0.936
H -3.183 1.049 -0.442
H -1.963 0.808 -1.780
H -1.878 -0.207 -0.249

Product (Å), at -15.3 kcal/mol:
C 2.485 -2.593 1.063
C 2.226 -1.367 0.698
N 2.029 -0.194 0.399
C 0.971 0.234 -0.423
S 0.649 -0.381 -1.877
F -4.393 -0.492 -1.647
C 0.204 1.421 0.148
N 0.852 2.073 1.139
O -0.893 1.723 -0.267
C -3.232 0.174 -1.278
H 3.056 -3.232 0.407
H 2.118 -2.970 2.004
H 0.418 2.887 1.533
H 1.771 1.795 1.424
H -3.499 1.088 -0.757
H -2.657 0.405 -2.169
H -2.652 -0.472 -0.623

Bond lengths, start to saddle to product (Å; atoms in order): S5–F6 1.67, 3.00, 5.05; O9–C10 1.44, 1.69, 2.98; F6–C10 3.28, 2.12, 1.39


C=COC(=O)CC → C#C.CCC(=O)O (loss of acetylene)

Reactant (Å):
C 0.918 -0.010 1.245
C 0.017 -0.026 0.040
O -0.305 -1.002 -0.578
O -0.372 1.243 -0.253
C -1.184 1.551 -1.327
C -1.718 0.756 -2.248
C 1.229 -1.404 1.753
H 1.828 0.520 0.954
H 0.444 0.607 2.008
H -1.349 2.618 -1.329
H -1.579 -0.308 -2.277
H -2.327 1.235 -3.001
H 1.689 -2.007 0.974
H 1.909 -1.352 2.601
H 0.321 -1.911 2.072

Transition state (Å), 58.1 kcal/mol above it:
C 0.950 -0.012 1.254
C 0.022 0.260 0.102
O -0.335 -0.736 -0.624
O -0.348 1.437 -0.107
C -1.423 1.760 -1.578
C -1.715 0.729 -2.241
C 1.115 -1.485 1.587
H 1.907 0.439 0.985
H 0.575 0.560 2.102
H -1.427 2.802 -1.333
H -0.965 -0.309 -1.410
H -2.314 0.634 -3.129
H 1.511 -2.036 0.738
H 1.801 -1.601 2.424
H 0.163 -1.933 1.859

Product (Å), at 22.6 kcal/mol:
C 1.142 0.057 1.482
C 0.222 0.570 0.407
O -0.110 -0.367 -0.496
O -0.168 1.710 0.340
C -1.960 1.577 -2.275
C -2.252 0.651 -2.988
C 1.125 -1.448 1.696
H 2.144 0.392 1.203
H 0.884 0.598 2.390
H -1.670 2.358 -1.613
H -0.686 0.054 -1.154
H -2.523 -0.155 -3.624
H 1.427 -1.976 0.795
H 1.810 -1.716 2.499
H 0.130 -1.795 1.968

Changing bonds at start, saddle and product (Å; atoms numbered as listed): O4–C5 1.38, 1.85, 3.17; C6–H11 1.07, 1.53, 2.48; O3–H11 2.23, 1.09, 0.97